Isomers, calculated energies in kcal/mol (gas phase, electronic energies; best shapes found; from a machine-learned potential, ±0.7 kcal/mol)

| isomer | energy |
|---|---|
| C=C(C)/C(Cl)=C(\C)N | 0.0 |
| C=C(N)C(Cl)=C(C)C | 2.8 |
| CC1=C(Cl)C(C)(N)C1 | 7.9 |
| C=C(C)[C-](Cl)C(=C)[NH3+] | 55.8 |

---

| isomer | energy |
|---|---|
| C=C/C=C(\C=C\S)C(C)O | 0.0 |
| C=C1C=C([C@@H](C)O)[C@@H]1CS | 9.8 |
| C=C[C@@H]1O[C@H](C)/C1=C\CS | 16.0 |
| C=C=C[C@H]([C@@H]1CS1)[C@@H](C)O | 16.2 |
| C=C=C/C(=C/CS)C(C)O | 17.5 |

---

| isomer | energy |
|---|---|
| C=CO[Si]1(C)NCC[SiH2]C1=C | 0.0 |
| C=CO[Si]1(NC)CC[SiH2]C1=C | 9.2 |
| C=CON[Si]1(C)CC[SiH2]C1=C | 70.4 |
| C=CO/N=[Si](/C)CC[SiH2]C=C | 110.8 |

---

| isomer | energy |
|---|---|
| F[C@@H]1C=CC[C@H]1S | 0.0 |
| F[C@@H]1[C@@H]2CC[C@H]1S2 | 1.1 |
| F[C@@H]1[C@@H]2CC[C@]12S | 28.9 |

---

| isomer | energy |
|---|---|
| CC(S)(CC#N)C1=CCOC1 | 0.0 |
| C=C=N[C@@H]1COC[C@@]12S[C@@H]2C | 26.5 |
| C=C=NC1COC/C1=C(\C)S | 27.0 |

---

| isomer | energy |
|---|---|
| CC(C)C(=O)C(C)S | 0.0 |
| CC[C@@]1(OC)S[C@@H]1C | 19.4 |
| C/C=C(\OC)C(C)S | 26.2 |